Calculated relative energies of isomers, kcal/mol (gas phase, no zero-point energy; best shapes found; from a machine-learned potential)

CN/C=C(\N)OC(C)(C)O < C/N=C/[C-]([NH3+])OC(C)(C)O < CN/C=C(\[NH-])[OH+]C(C)(C)O
0, 37 ± 1, 61 ± 1

N#C/C=C1\CCC=C(F)O1 < N#CC#CCC/C=C(\O)F < NC#CC1=CCC=C(F)O1 < N=C=C=C1CCC=C(F)O1 < N=C=C[C@@]12C[C@@H]1C=C(F)O2 < [NH+]#CC#CCC/C=C(\[O-])F
0, 28 ± 1, 38 ± 1, 39 ± 1, 41 ± 1, 80 ± 2